Calculated reactions, lowest barriers found (gas phase, no zero-point energy; products apart; machine-learned potential, ±0.7 kcal/mol)

CON(C)C(=C=O)CC=O
* C/N=C(\C=O)CC=O.C=O, barrier 22.2 kcal/mol; ΔE = -27.5 kcal/mol
* CON(C)C1=CCOC1=O, barrier 28.1 kcal/mol; ΔE = -33.0 kcal/mol
* C/N=C(/CC=O)C(=O)OC, barrier 30.8 kcal/mol; ΔE = -62.8 kcal/mol
* CON(C)C(=C=O)/C=C/O, barrier 66.1 kcal/mol; ΔE = +6.2 kcal/mol

CN1CO/C1=N\O
* C=[N+](C)/C([O-])=N/O, barrier 30.3 kcal/mol; ΔE = -6.9 kcal/mol
* C=O.CN=C=NO, barrier 49.9 kcal/mol; ΔE = +20.1 kcal/mol

N#CC(=C=O)OC(=O)O
* N#CC=O.O=C=O.[C-]#[O+], barrier 40.1 kcal/mol; ΔE = -17.8 kcal/mol
* N#Cc1oc(=O)oc1O, barrier 55.0 kcal/mol; ΔE = -10.9 kcal/mol